Computed activation energies (gas phase, no zero-point energy; relative to separate molecules; closed-shell steps only; from a machine-learned potential, ±0.6 kcal/mol)

Reactions of F[C@H]1C[C@H]1C#CCCl
  C=C(F)CC#CCCl   barrier 63.0 kcal/mol

Reactions of FC1C=NCCO1
  C1=COCC=N1.F   barrier 61.5 kcal/mol
  C=N/C=C/F.C=O   barrier 62.1 kcal/mol
  C=C/N=C\C(O)F   barrier 77.3 kcal/mol
  O=C/C=N\CCF   barrier 80.6 kcal/mol
  O=CCN/C=C/F   barrier 88.4 kcal/mol
  FCC1=NCCO1   barrier 130.2 kcal/mol

Reactions of C[C@]1(O)O[C@@H]1Cl.O=C1N/C1=C\O
  C[C@]1(O[C@H](O)C2=C(O)N2)O[C@@H]1Cl   barrier 40.8 kcal/mol
  C[C@]1(O[C@H](O)[C@H]2NC2=O)O[C@@H]1Cl   barrier 45.4 kcal/mol